Computed reactant, transition state and product (gas phase, electronic energies; from a machine-learned potential, ±3 kJ/mol)

CC/C(C)=C(\C)C#CS → CC/C(C)=C(\C)C=C=S

Start (Å)
C -2.08 -0.30 1.55
C -1.70 0.61 0.39
C -0.50 0.08 -0.37
C -0.82 -0.83 -1.51
C 0.77 0.39 -0.02
C 1.15 1.28 1.13
C 1.87 -0.15 -0.76
C 2.86 -0.57 -1.32
S 4.19 -1.08 -2.22
H -1.28 -0.34 2.29
H -2.99 0.05 2.04
H -2.26 -1.32 1.21
H -1.52 1.61 0.75
H -2.54 0.67 -0.31
H -1.46 -1.66 -1.17
H 0.07 -1.24 -1.97
H -1.40 -0.29 -2.27
H 1.66 2.17 0.76
H 0.29 1.59 1.72
H 1.84 0.76 1.79
H 4.48 -2.16 -1.48

Saddle point (Å), 172 kJ/mol above the start
C -2.42 -0.81 0.10
C -1.68 0.42 0.63
C -0.35 0.59 -0.05
C -0.37 1.47 -1.27
C 0.78 -0.03 0.38
C 0.84 -0.94 1.58
C 2.00 0.16 -0.30
C 3.09 0.20 -0.90
S 4.62 0.45 -1.63
H -2.55 -0.75 -0.98
H -1.87 -1.72 0.32
H -3.41 -0.90 0.55
H -1.56 0.34 1.71
H -2.29 1.31 0.44
H -1.15 1.14 -1.95
H -0.62 2.49 -0.98
H 0.58 1.47 -1.79
H -0.13 -1.07 2.05
H 1.54 -0.55 2.32
H 1.21 -1.92 1.28
H 3.30 -0.65 -1.69

Product (Å), -43 kJ/mol from the start
C -2.50 -0.33 -0.02
C -1.43 0.53 0.64
C -0.12 0.47 -0.09
C 0.00 1.44 -1.23
C 0.84 -0.42 0.23
C 0.70 -1.48 1.29
C 2.16 -0.47 -0.44
C 2.88 0.59 -0.74
S 3.71 1.86 -1.08
H -2.61 -0.07 -1.08
H -2.22 -1.39 0.02
H -3.47 -0.21 0.46
H -1.32 0.24 1.69
H -1.77 1.57 0.65
H -0.96 1.54 -1.72
H 0.29 2.43 -0.88
H 0.73 1.12 -1.97
H -0.31 -1.53 1.70
H 1.40 -1.31 2.11
H 0.94 -2.46 0.87
H 2.62 -1.44 -0.63

Changing bonds at start, saddle and product (Å; atoms numbered as listed): S9–H21 1.34, 1.72, 3.51; C7–H21 3.38, 2.07, 1.09


C=CC(C)C1(O)COC1 → C/C=C/C.O=C1COC1

Start (Å)
C -2.48 -0.25 1.33
C -1.60 -0.43 0.35
C -0.11 -0.48 0.55
C 0.45 -1.78 -0.03
C 0.52 0.78 -0.04
O 0.00 1.93 0.56
C 2.05 0.80 -0.08
O 2.06 0.51 -1.49
C 0.65 0.81 -1.58
H -2.17 -0.15 2.36
H -3.54 -0.21 1.13
H -1.95 -0.53 -0.67
H 0.10 -0.45 1.62
H 0.20 -1.88 -1.09
H 0.02 -2.63 0.50
H 1.53 -1.83 0.06
H -0.93 1.78 0.74
H 2.44 1.79 0.14
H 2.59 0.04 0.50
H 0.46 1.80 -1.99
H 0.11 0.06 -2.16

Saddle point (Å), 185 kJ/mol above the start
C -2.19 0.34 1.28
C -1.56 -0.58 0.41
C -0.20 -0.84 0.53
C 0.45 -1.90 -0.33
C 0.43 0.94 -0.02
O -0.26 1.85 0.54
C 1.95 0.78 0.18
O 2.12 0.60 -1.24
C 0.73 0.87 -1.53
H -1.92 0.29 2.33
H -3.23 0.58 1.10
H -2.05 -0.83 -0.53
H 0.20 -0.74 1.53
H -0.10 -2.03 -1.26
H 0.44 -2.85 0.20
H 1.48 -1.65 -0.58
H -1.45 1.29 0.92
H 2.40 1.70 0.54
H 2.32 -0.07 0.75
H 0.59 1.84 -2.01
H 0.28 0.08 -2.13

Product (Å), +34 kJ/mol from the start
C -2.23 0.04 1.33
C -1.47 -0.78 0.34
C -0.32 -1.40 0.59
C 0.45 -2.21 -0.40
C 0.64 1.88 -0.13
O -0.17 2.54 0.43
C 1.98 1.24 0.22
O 2.09 0.75 -1.13
C 0.82 1.32 -1.54
H -1.74 0.04 2.30
H -3.25 -0.34 1.46
H -1.90 -0.88 -0.65
H 0.11 -1.32 1.59
H -0.10 -2.30 -1.34
H 0.64 -3.22 -0.03
H 1.42 -1.76 -0.62
H -2.31 1.07 0.99
H 2.78 1.94 0.48
H 1.92 0.44 0.96
H 0.93 2.07 -2.33
H 0.10 0.56 -1.83

Changing bonds at start, saddle and product (Å; atoms numbered as listed): C3–C5 1.53, 1.96, 3.50; O6–H17 0.96, 1.36, 2.66; C1–H17 2.62, 1.26, 1.09


C=C(Cl)C1=C(F)[C@@H](O)C[C@H]1C → C/C(Cl)=C1\C(F)=C(O)CC1C ([1,5] hydrogen shift)

Start (Å)
C 1.68 -2.54 0.01
C 1.12 -1.61 -0.76
Cl 1.61 -1.47 -2.43
C 0.08 -0.66 -0.35
C -0.84 -0.86 0.59
F -0.99 -1.97 1.33
C -1.70 0.32 0.90
O -1.32 0.94 2.13
C -1.37 1.25 -0.26
C -0.03 0.75 -0.87
C 1.17 1.59 -0.43
H 2.43 -3.21 -0.39
H 1.39 -2.62 1.04
H -2.76 0.05 0.94
H -1.51 0.34 2.85
H -1.31 2.28 0.08
H -2.15 1.18 -1.01
H -0.08 0.75 -1.95
H 1.10 2.60 -0.84
H 1.20 1.66 0.66
H 2.10 1.15 -0.78

Saddle point (Å), 309 kJ/mol above the start
C -0.29 -2.46 -0.30
C 0.72 -1.59 -0.73
Cl 1.19 -1.67 -2.41
C 0.95 -0.40 -0.03
C 0.26 -0.37 1.20
F 0.43 -1.28 2.17
C -1.04 0.06 0.88
O -2.08 0.25 1.75
C -0.91 1.05 -0.26
C 0.58 0.92 -0.72
C 1.42 2.10 -0.27
H -0.67 -3.17 -1.01
H -0.30 -2.79 0.73
H -1.19 -1.22 0.23
H -2.02 -0.39 2.46
H -1.15 2.05 0.10
H -1.60 0.81 -1.07
H 0.64 0.81 -1.79
H 1.08 3.02 -0.74
H 1.36 2.23 0.81
H 2.47 1.95 -0.53

Product (Å), -36 kJ/mol from the start
C 0.78 -2.89 -0.13
C 0.72 -1.51 -0.68
Cl 1.64 -1.32 -2.15
C 0.06 -0.45 -0.20
C -0.80 -0.38 0.97
F -0.95 -1.36 1.87
C -1.47 0.78 1.04
O -2.36 1.16 1.98
C -1.15 1.66 -0.11
C 0.05 0.95 -0.79
C 1.35 1.68 -0.46
H 0.41 -3.61 -0.87
H 1.81 -3.17 0.10
H 0.18 -2.98 0.77
H -2.46 0.45 2.62
H -0.90 2.67 0.21
H -2.02 1.74 -0.77
H -0.08 0.91 -1.86
H 1.34 2.69 -0.86
H 1.48 1.74 0.63
H 2.21 1.14 -0.87

Bond lengths, start to saddle to product (Å; atoms in order): C7–H14 1.09, 1.44, 4.11; C1–H14 5.23, 1.62, 1.09